Reactions found by calculation (gas phase, no zero-point energy; products apart; machine-learned potential, ±0.7 kcal/mol)

N[PH:1]C1=[CH:2]CC(CP)=CC1 → N/[P:1]=C1\CC=C(CP)C[CH2:2]1 ([1,3] hydrogen shift): broken P1–H3; formed C2–H3; Ea = 52.2 kcal/mol   ΔE = -1.8 kcal/mol

PCC1=CC[C:3]([PH:2][NH2:1])=CC1 → PCC1=CC[CH:3]=CC1.[NH:1]=[PH:2] (fragmentation): broken N1–H4, P2–C3; formed C3–H4; Ea = 79.2 kcal/mol   ΔE = 34.8 kcal/mol